Isomers, calculated energies in eV (gas phase, electronic energies; best shapes found; ±0.03 eV)

C=NC(C)(Cl)NC  0.00
C/N=C(/C)N(C)Cl  1.16
C=C(Cl)N(C)NC  1.36
CN1N(C)C1(C)Cl  1.40
C/N=[N+](/C)[C-](C)Cl  2.03

---

CC1(C)COC(=O)C1CS  0.00
C=C(C)C(CS)C(=O)OC  0.87
C=C(C)/C(CS)=C(\O)OC  1.87
C=C(C)[C@@]1(CS)O[C@@H]1OC  2.44

---

O=C(F)C1=C[C@@H]2S[C@H]12  0.00
O=C(F)C1=CC(S)=C1  0.89
O=C(F)C1=CC/1=C/S  0.98
O=C(F)C1=C2[C@@H]1[C@H]2S  1.86

---

CC[C@@]12S[C@]1(N)CC[C@H]2S  0.00
CC[C@@]1(S)C(=N)CC[C@H]1S  0.16
CCC1=C(S)CCC1(N)S  0.20
CC[C@@]1(S)C(N)=CC[C@H]1S  0.28
C/C=C1\[C@H](S)CC[C@@]1(N)S  0.42
CC[C@@H](S)[C@]1(CC)SC1=N  1.04

---

CCC(C)(C#N)C(C)=O  0.00
CC/C(C)=C(\C)OC#N  1.30
C/C=C(/C)C1(C)OC1=N  1.69
C=C(CC)C1(C)OC1=N  1.78

---

C=C(C)C(=O)F  0.00
CC1=C(F)OC1  1.84
C/C(F)=C1\CO1  2.35
CC1[CH-][O+]=C1F  3.72

---

CN1C=CCC(C)(F)C1  0.00
C=C1CC(C)(F)CN1C  0.02
C#CCC(C)(F)CNC  1.44

---

NC1(O[SiH3])CN1  0.00
N=C([SiH3])CNO  2.20
NC1([SiH3])CNO1  2.55
NC(=[SiH2])CNO  2.93
[NH2+]=C([SiH3])CN[O-]  3.06

---

CC(C)(O)C(=O)C=S  0.00
CC1(C)OC(S)C1=O  0.20
CC1(C)OC1(O)C=S  0.53

---

CC[C@@]1(C)O[SiH2]S[C@H]1C  0.00
CC/C(C)=C(/C)S[SiH2]O  0.36
CC/C(C)=C(/C)[SH+][SiH2][O-]  2.19